Computed activation energies (gas phase, no zero-point energy; relative to separate molecules; machine-learned potential, ±0.7 kcal/mol)

Start: C=CC(=C)C.NCC(=O)O
- C=CC(C)(C)OC(=O)CN: barrier 34.7 kcal/mol  (addition)
- C=C(C)C(C)OC(=O)CN: barrier 37.0 kcal/mol  (addition)
- CC1=CCOC(O)(CN)C1: barrier 38.2 kcal/mol  ([4+2] cycloaddition)
- CC(C)=CCC(N)C(=O)O: barrier 41.7 kcal/mol  (addition)
- C/C=C(/C)CNCC(=O)O: barrier 43.6 kcal/mol  (addition)
- C=CC(=C)CC(O)(O)CN: barrier 46.1 kcal/mol  (addition)
- C=C(C)CCOC(=O)CN: barrier 57.4 kcal/mol  (addition)